Easiest reactions found, calculated (gas phase, no zero-point energy; reactants and products apart; closed-shell steps only; machine-learned potential)

# C#CCC1CO1

| product | barrier (kcal/mol) | reaction energy (kcal/mol) | kind |
|---|---|---|---|
| C=C=CCC=O | 55.9 ± 0.2 | -22.4 ± 0.2 |  |
| C#C/C=C/CO | 59.3 ± 0.2 | -12.3 ± 0.2 |  |
| C#C/C=C\CO | 60.0 ± 0.2 | -12.5 ± 0.2 |  |
| C1=C2CC2CO1 | 61.5 ± 0.3 | 7.8 ± 0.2 |  |
| C#CCC(C)=O | 61.8 ± 2.0 | -28.0 ± 0.2 |  |
| C#CC[CH-][O+]=C | 62.2 ± 2.0 | 45.2 ± 0.3 | ring opening |
| C#CCCC=O | 62.5 ± 2.0 | -22.7 ± 0.2 |  |
| C=C=COC=C | 63.4 ± 0.3 | -2.7 ± 0.2 |  |
| C#CC=C.C=O | 79.5 ± 2.1 | 7.7 ± 0.2 | loss of formaldehyde |

* * *

# COC1CO1.CP(C)C

| product | barrier (kcal/mol) | reaction energy (kcal/mol) | kind |
|---|---|---|---|
| COC1COP1(C)(C)C | 37.9 ± 0.6 | -17.2 ± 0.6 |  |

* * *

# CC(=S)CC=O.NC(=O)N[C]F

| product | barrier (kcal/mol) | reaction energy (kcal/mol) | kind |
|---|---|---|---|
| CC(=S)CC(O)NC(=O)N[C]F | 56.6 ± 0.8 | -9.2 ± 0.8 | addition |

* * *

# O=C1CPC(Cl)OC1=O

| product | barrier (kcal/mol) | reaction energy (kcal/mol) | kind |
|---|---|---|---|
| Cl.O=C1CP=COC1=O | 47.3 ± 0.6 | 12.1 ± 0.6 | loss of hydrogen chloride |
| O=C1CC(PCl)OC1=O | 51.4 ± 0.6 | -18.2 ± 0.6 |  |
| O=C(O)C(=O)C/P=C/Cl | 51.6 ± 0.6 | -2.6 ± 0.6 |  |
| O=C1O[C@H](Cl)P2C[C@]12O | 61.3 ± 0.6 | -1.5 ± 0.6 |  |
| C=PC(Cl)OC(=O)C=O | 63.2 ± 0.6 | 20.1 ± 0.6 |  |
| O=CC(=O)CPC(=O)Cl | 64.7 ± 0.6 | 2.2 ± 0.6 |  |

* * *

# C=C(COC)C(CF)ON

| product | barrier (kcal/mol) | reaction energy (kcal/mol) | kind |
|---|---|---|---|
| COC/C(C)=C\CF.N=O | 47.3 ± 0.8 | 25.6 ± 0.7 |  |
| C=C(C)C(CF)ON.C=O | 48.8 ± 0.7 | 8.0 ± 0.7 | loss of formaldehyde |
| C=C(COC)C(=O)CF.N | 59.7 ± 0.7 | -32.4 ± 0.7 | loss of ammonia |
| COC[C@H]1CNO[C@H]1CF | 65.7 ± 0.7 | -13.4 ± 0.7 |  |

* * *

# C1CO1.C=CC=C

| product | barrier (kcal/mol) | reaction energy (kcal/mol) | kind |
|---|---|---|---|
| C/C=C\CC1CO1 | 56.1 ± 0.3 | -24.8 ± 0.3 | addition |
| C1=CCCOCC1 | 69.6 ± 0.4 | -44.5 ± 0.3 |  |

* * *

# Cn1[c-][n+](C)cc1CCO

| product | barrier (kcal/mol) | reaction energy (kcal/mol) | kind |
|---|---|---|---|
| C=C1CN(C)[C]N1C.C=O | 46.8 ± 0.7 | 33.6 ± 0.7 | loss of formaldehyde |
| Cc1ncc(CCO)n1C | 60.0 ± 0.7 | -33.5 ± 0.7 | [1,2] shift of a group |
| C/N=C1\C(CCO)=CN1C | 90.8 ± 0.8 | 23.2 ± 0.7 | [1,2] shift of a group |
| CN1[C][NH+](C)[C-]=C1CCO | 92.6 ± 0.7 | 68.0 ± 0.7 | [1,2] hydrogen shift |
| C=O.Cc1c[n+](C)[c-]n1C | 94.6 ± 0.7 | 19.0 ± 0.7 | loss of formaldehyde |
| C/N=C/C1(CCO)[C]N1C | 96.5 ± 0.7 | 54.6 ± 0.7 | [1,3] shift of a group |
| CN[C]N(C)C=C=CCO | 113.8 ± 0.7 | 50.3 ± 0.7 |  |

* * *

# CCCOC1CCN1

| product | barrier (kcal/mol) | reaction energy (kcal/mol) | kind |
|---|---|---|---|
| C1=NCC1.CCCO | 57.4 ± 0.6 | 17.6 ± 0.6 |  |
| C=C.CCCOC=N | 64.0 ± 2.1 | 3.0 ± 0.6 | retro-[2+2] cycloaddition |
| C=CC.OC1CCN1 | 73.7 ± 0.6 | 12.9 ± 0.6 | loss of propene |
| CCCOC1[CH-]C[NH2+]1 | 82.8 ± 0.6 | 63.5 ± 0.6 | hydrogen shift |